O=CCC1CO1 with 7 partners: lowest computed barriers found (gas phase, electronic energies; relative to separate molecules; machine-learned potential)

| partner | products | barrier (kJ/mol) | reaction energy (kJ/mol) |
|---|---|---|---|
| pyrrole | C1=C[C@H]2N[C@@H]1O[C@H]2C[C@H]1CO1 | 115 ± 3 | 44 ± 3 |
| hydrazine | NN[C@@H](O)C[C@@H]1CO1 | 123 ± 2 | -75 ± 2 |
| imidazole | C1=N[C@@H]2N[C@H]1[C@@H](C[C@@H]1CO1)O2 | 125 ± 3 | 40 ± 3 |
| nitrone | CN(O)CC(=O)CC1CO1 | 133 ± 3 | -108 ± 3 |
| hydrogen fluoride | O[C@@H](F)C[C@H]1CO1 | 136 ± 2 | -60 ± 2 |
| water | OC(O)CC1CO1 | 137 ± 1 | -48 ± 1 |
| furan | C1=C[C@@H](O/C=C/[C@H]2CO2)CO1 | 186 ± 2 | 40 ± 2 |